Easiest reactions found, calculated (gas phase, no zero-point energy; relative to separate molecules; products apart, ions in contact; machine-learned potential)

**CS(=O)C#N.O=CO**

| product | reaction energy (kJ/mol) | barrier (kJ/mol) | kind |
|---|---|---|---|
| CS(=O)C(=N)OC=O | -36 ± 2 | 89 ± 2 | addition |
| [CH2-][S+](C#N)OC(O)O | 126 ± 3 | 190 ± 2 | addition |

**CC(=O)CC#N.O=CO**

| product | reaction energy (kJ/mol) | barrier (kJ/mol) | kind |
|---|---|---|---|
| CC(O)(CC#N)OC=O | -45 ± 3 | 39 ± 3 | addition |
| CC(=O)CC(=N)OC=O | -7 ± 3 | 92 ± 3 | addition |
| CC(=O)C=C=NC(O)O | 90 ± 3 | 172 ± 3 | addition |
| CC#N.CC(=O)OC=O | -3 ± 3 | 272 ± 3 |  |
| C.N#CCC(=O)OC=O | 20 ± 3 | 310 ± 3 |  |

**N#CCN.O=CO**

| product | reaction energy (kJ/mol) | barrier (kJ/mol) | kind |
|---|---|---|---|
| N=C(CN)OC=O | -14 ± 2 | 88 ± 2 | addition |
| N#CCNC(O)O | -6 ± 2 | 162 ± 2 | addition |
| N#CCNC=O.O | -11 ± 2 | 184 ± 2 |  |
| NC=C=NC(O)O | 120 ± 2 | 206 ± 2 | addition |

**N#Cc1ccco1.O=CO**

| product | reaction energy (kJ/mol) | barrier (kJ/mol) | kind |
|---|---|---|---|
| N#C[C@@]12C=C[C@@H](O[C@H]1O)O2 | 93 ± 3 | 166 ± 3 | [4+2] cycloaddition |
| N#CC1=CCC(OC=O)O1 | 1 ± 3 | 170 ± 3 | addition |
| N#C[C@@H]1OC=C[C@H]1OC=O | 25 ± 3 | 185 ± 3 | addition |
| N#CC1=CC(OC=O)CO1 | 17 ± 3 | 188 ± 3 | addition |
| N#CC1(OC=O)CC=CO1 | 29 ± 3 | 190 ± 3 | addition |
| N#CC1(C(=O)O)C=CCO1 | 4 ± 3 | 221 ± 3 | addition |

**N#CS.O=CO**

| product | reaction energy (kJ/mol) | barrier (kJ/mol) | kind |
|---|---|---|---|
| N=C(S)OC=O | -15 ± 2 | 93 ± 2 | addition |
| N#CSC(O)O | 5 ± 2 | 98 ± 2 | addition |

**C#[N+][O-].N#CCN**

| product | reaction energy (kJ/mol) | barrier (kJ/mol) | kind |
|---|---|---|---|
| NCc1ncno1 | -226 ± 2 | 56 ± 2 | [3+2] cycloaddition |
| N#CCN/C=N\O | -131 ± 2 | 85 ± 2 | addition |
| N#CCN.[C-]#[N+]O | 61 ± 2 | 104 ± 2 | hydrogen shift, carried by another molecule |
| N=C(C#[N+][O-])CN | -43 ± 2 | 206 ± 2 | addition |
| N#CC(N)/C=N\O | -129 ± 2 | 212 ± 2 | addition |
| C#N.N#CC[NH2+][O-] | 45 ± 2 | 216 ± 2 | substitution at oxygen |

**C#[N+][O-].CS(=O)C#N**

| product | reaction energy (kJ/mol) | barrier (kJ/mol) | kind |
|---|---|---|---|
| CS(=O)c1ncno1 | -228 ± 2 | 43 ± 2 | [3+2] cycloaddition |
| [CH2-][S+](C#N)O/C=N\O | 7 ± 3 | 126 ± 3 | addition |
| C#N.CS(=O)(=O)C#N | -245 ± 2 | 184 ± 3 | substitution at oxygen |

**C#[N+][O-].N#CO**

| product | reaction energy (kJ/mol) | barrier (kJ/mol) | kind |
|---|---|---|---|
| Oc1ncno1 | -276 ± 2 | 48 ± 2 | [3+2] cycloaddition |
| O=C=N/C=N\O | -232 ± 2 | 49 ± 2 | addition |
| N#CO.[C-]#[N+]O | 61 ± 2 | 220 ± 2 | hydrogen shift, carried by another molecule |

**C#[N+][O-].N#C[SiH3]**

| product | reaction energy (kJ/mol) | barrier (kJ/mol) | kind |
|---|---|---|---|
| [SiH3]c1ncno1 | -188 ± 2 | 52 ± 2 | [3+2] cycloaddition |
| C=NO[SiH2]C#N | -244 ± 2 | 71 ± 2 | addition |
| N#C/C=N\O[SiH3] | -180 ± 2 | 106 ± 2 |  |
| N#C[SiH2]/C=N\O | -165 ± 2 | 113 ± 2 | addition |
| N#C[SiH3].[C-]#[N+]O | 61 ± 2 | 215 ± 2 | hydrogen shift, carried by another molecule |

**C#[N+][O-].N#CCC#N**

| product | reaction energy (kJ/mol) | barrier (kJ/mol) | kind |
|---|---|---|---|
| N#CC(C#N)/C=N\O | -119 ± 2 | 181 ± 3 | addition |
| C#[N+][O-].N#CC=C=N | 78 ± 2 | 243 ± 2 | hydrogen shift, carried by another molecule |
| C#[N+]/N=C(\[O-])CC#N | -100 ± 2 | 245 ± 2 |  |

**C#[N+][O-].N#CS**

| product | reaction energy (kJ/mol) | barrier (kJ/mol) | kind |
|---|---|---|---|
| Sc1ncno1 | -227 ± 2 | 55 ± 2 | [3+2] cycloaddition |
| N#CS/C=N\O | -137 ± 2 | 74 ± 2 | addition |
| O/N=C\N=C=S | -167 ± 2 | 76 ± 2 | addition |
| C#[N+]O.N#C[S-] | 97 ± 2 | 101 ± 2 | hydrogen transfer between molecules |
| N#C[SH+]/C=N\[O-] | 112 ± 2 | 125 ± 2 | addition |
| N#CS.[C-]#[N+]O | 61 ± 2 | 220 ± 2 | hydrogen shift, carried by another molecule |
| C#N.N#C[SH]=O | -68 ± 2 | 220 ± 2 | substitution at oxygen |

**C#[N+][O-].N#CCc1ccccc1**

| product | reaction energy (kJ/mol) | barrier (kJ/mol) | kind |
|---|---|---|---|
| N#CCC1=CC=C[C@@H]2ON=C[C@H]12 | -51 ± 4 | 88 ± 4 | [3+2] cycloaddition |
| c1ccc(Cc2ncno2)cc1 | -224 ± 4 | 155 ± 4 | [3+2] cycloaddition |
| N#CCc1ccccc1.[C-]#[N+]O | 61 ± 4 | 205 ± 4 | hydrogen shift, carried by another molecule |